Calculated reaction path (gas phase, electronic energies; machine-learned potential, ±2 kJ/mol)

NCC(CO)CO → C=C(CO)CO.N (loss of ammonia)

18
reactant, positions in Å
O -1.20 -1.39 1.98
C -1.29 -1.10 0.60
C -0.04 -0.41 0.06
C -0.17 -0.31 -1.45
O 0.98 0.35 -1.97
C 0.16 0.95 0.72
N 1.57 1.35 0.70
H -0.43 -1.93 2.13
H -1.48 -2.02 0.03
H -2.15 -0.45 0.49
H 0.83 -1.03 0.29
H -1.07 0.26 -1.70
H -0.26 -1.31 -1.88
H 0.88 0.43 -2.92
H -0.14 0.87 1.77
H -0.51 1.67 0.24
H 1.69 2.23 1.18
H 1.86 1.47 -0.26

18
transition state, 264 kJ/mol above the reactant
O -1.07 -1.46 2.03
C -1.34 -1.15 0.66
C -0.23 -0.36 0.03
C -0.26 -0.37 -1.47
O 0.94 0.28 -1.95
C -0.05 1.04 0.58
N 1.47 1.06 0.63
H -0.15 -1.74 2.04
H -1.50 -2.07 0.08
H -2.30 -0.62 0.68
H 1.36 -0.10 0.55
H -1.11 0.18 -1.89
H -0.30 -1.40 -1.83
H 0.85 0.42 -2.89
H -0.42 1.12 1.60
H -0.40 1.88 -0.03
H 1.90 1.54 1.42
H 1.84 1.38 -0.25

18
product, 7 kJ/mol relative to the reactant
O 0.30 -1.57 1.17
C -1.03 -1.21 0.79
C -1.06 -0.02 -0.13
C -0.47 -0.23 -1.50
O 0.85 -0.75 -1.46
C -1.61 1.14 0.23
N 2.08 0.93 0.46
H 0.77 -1.72 0.34
H -1.52 -2.06 0.31
H -1.56 -0.98 1.71
H 1.63 0.37 1.17
H -0.51 0.71 -2.06
H -1.07 -0.97 -2.04
H 1.40 -0.11 -0.98
H -2.06 1.26 1.21
H -1.63 1.98 -0.44
H 1.69 1.86 0.53
H 3.06 1.00 0.69

Changing bonds at start, saddle and product (Å; atoms numbered as listed): C3–H11 1.10, 1.69, 3.02; C6–N7 1.46, 1.52, 3.70; N7–H11 2.52, 1.17, 1.01